Computed reactions, easiest found (gas phase, electronic energies; reactants and products apart; closed-shell steps only)

Reactant: BrCC1C=N1.C/C=C\CC=O
Product: C=C[C@H](CC=O)[C@H]1N[C@@H]1CBr
Reaction energy: -1.44 ± 0.03 eV
Barrier: 1.11 ± 0.03 eV

Reactant: BrCC1C=N1.C/C=C\CC=O
Product: CC(CCC=O)N1C=C1CBr
Reaction energy: 0.36 ± 0.03 eV
Barrier: 1.77 ± 0.03 eV

Reactant: BrCC1C=N1.C/C=C\CC=O
Product: CC[C@H](CC=O)[C@H](Br)[C@@H]1C=N1
Reaction energy: -1.06 ± 0.03 eV
Barrier: 3.52 ± 0.04 eV

* * *

Reactant: COC(C)(C)C(C)(F)OC
Product: C=C(OC)C(C)(C)OC.F
Reaction energy: 0.81 ± 0.03 eV
Barrier: 2.04 ± 0.03 eV

* * *

Reactant: C#CC(=C)SN.S=NOC1CC1
Product: NSC1=C=CSN(OC2CC2)C1
Reaction energy: -0.73 ± 0.04 eV
Barrier: 0.46 ± 0.04 eV

Reactant: C#CC(=C)SN.S=NOC1CC1
Product: NSC1=C=CN(OC2CC2)SC1
Reaction energy: -0.73 ± 0.04 eV
Barrier: 0.50 ± 0.04 eV

Reactant: C#CC(=C)SN.S=NOC1CC1
Product: CC(=C=CC1(ON=S)CC1)SN
Reaction energy: -1.40 ± 0.04 eV
Barrier: 2.80 ± 0.04 eV

Reactant: C#CC(=C)SN.S=NOC1CC1
Product: CC(=C=C[C@H]1C[C@@H]1ON=S)SN
Reaction energy: -1.19 ± 0.04 eV
Barrier: 2.93 ± 0.04 eV

* * *

Reactant: N=C(OCBr)C1=CCCCS1
Product: N=C=C1CCCCS1.O=CBr
Reaction energy: 1.03 ± 0.03 eV
Barrier: 2.54 ± 0.03 eV

Reactant: N=C(OCBr)C1=CCCCS1
Product: C=C.C=CC(=S)C(=N)OCBr
Reaction energy: 2.04 ± 0.04 eV
Barrier: 2.65 ± 0.04 eV

Reactant: N=C(OCBr)C1=CCCCS1
Product: C=CCCC(=S)C(=N)OCBr
Reaction energy: 0.96 ± 0.03 eV
Barrier: 3.23 ± 0.03 eV

Reactant: N=C(OCBr)C1=CCCCS1
Product: C=CC/C=C(\S)C(=N)OCBr
Reaction energy: 0.97 ± 0.03 eV
Barrier: 3.57 ± 0.09 eV

Reactant: N=C(OCBr)C1=CCCCS1
Product: CC/C=C\C(=S)C(=N)OCBr
Reaction energy: 0.88 ± 0.03 eV
Barrier: 3.78 ± 0.09 eV